Calculated reactions, lowest barriers found (electronic energies, gas phase; products apart; machine-learned potential)

# N#CC(N)(S)CC(N)=O
* N#CC([NH3+])([S-])CC(N)=O, barrier 139 ± 3 kJ/mol; ΔE = 58 ± 3 kJ/mol  ([1,3] hydrogen shift)
* N#CC(=N)CC(N)=O.S, barrier 210 ± 3 kJ/mol; ΔE = 74 ± 3 kJ/mol  (loss of hydrogen sulfide)
* N#CC(N)(S)CC(=N)O, barrier 211 ± 3 kJ/mol; ΔE = 63 ± 3 kJ/mol  ([1,3] hydrogen shift)
* C=C(N)O.N#CC(=N)S, barrier 219 ± 3 kJ/mol; ΔE = 182 ± 3 kJ/mol
* N#CC(N)(S)/C=C(\N)O, barrier 269 ± 3 kJ/mol; ΔE = 98 ± 3 kJ/mol  ([1,3] hydrogen shift)
* N=C([S-])C(=[NH2+])CC(N)=O, barrier 272 ± 3 kJ/mol; ΔE = 23 ± 3 kJ/mol
* CC(N)=O.N#CC(N)=S, barrier 309 ± 3 kJ/mol; ΔE = 36 ± 3 kJ/mol
* N=C1NC(=O)CC1(N)S, barrier 328 ± 3 kJ/mol; ΔE = -32 ± 3 kJ/mol

# CCN(OC)C(C)=C=CN
* C=O.CC/N=C(C)\C=C/N, barrier 128 ± 3 kJ/mol; ΔE = -168 ± 3 kJ/mol  (loss of formaldehyde)
* CC/N=C(C)/C(=C\N)OC, barrier 210 ± 9 kJ/mol; ΔE = -223 ± 3 kJ/mol  ([1,3] shift of a group)
* COCN(C)C(C)=C=CN, barrier 360 ± 3 kJ/mol; ΔE = -111 ± 3 kJ/mol

# C/C=C(\N)C(C)=N
* C/C=C(\[NH-])C(C)=[NH2+], barrier 136 ± 2 kJ/mol; ΔE = 134 ± 2 kJ/mol  ([1,4] hydrogen shift)
* C=C(N)/C(N)=C/C, barrier 285 ± 2 kJ/mol; ΔE = 30 ± 2 kJ/mol  ([1,3] hydrogen shift)

# C/N=N\Cc1ccc(C(F)(F)F)cc1
* C.N#[N+][CH-]c1ccc(C(F)(F)F)cc1, barrier 210 ± 4 kJ/mol; ΔE = -8 ± 4 kJ/mol  (loss of methane)
* C/N=N/[C@H]1[C@@H]2C=C(C(F)(F)F)C=C[C@@H]21, barrier 308 ± 5 kJ/mol; ΔE = 94 ± 4 kJ/mol

# CCC1(C)CC=C1O
* C=C/C(O)=C(/C)CC, barrier 163 ± 2 kJ/mol; ΔE = -28 ± 1 kJ/mol  (ring opening)
* CCC1(C)CCC1=O, barrier 274 ± 1 kJ/mol; ΔE = -61 ± 1 kJ/mol
* CCC(C)CC=C=O, barrier 310 ± 1 kJ/mol; ΔE = -42 ± 1 kJ/mol

# COC(=O)CC(N)(Br)C#N
* Br.COC(=O)CC(=N)C#N, barrier 133 ± 3 kJ/mol; ΔE = 74 ± 3 kJ/mol  (loss of hydrogen bromide)
* COC(=O)CC(=N)C(=N)Br, barrier 194 ± 3 kJ/mol; ΔE = 40 ± 3 kJ/mol
* Br.COC(=O)/C=C(/N)C#N, barrier 287 ± 3 kJ/mol; ΔE = 65 ± 3 kJ/mol  (loss of hydrogen bromide)
* CO.N#CC(N)(Br)C=C=O, barrier 326 ± 3 kJ/mol; ΔE = 191 ± 3 kJ/mol  (loss of methanol)